Isomers by computed energy, kcal/mol (electronic energies, gas phase; best shapes found; from a machine-learned potential, ±0.5 kcal/mol)

isomer,energy
C/C=[O+]\[B-](F)(F)F,0.0
FCCOB(F)F,13.0
F[B-](F)(F)[O+]1CC1,23.0
FCOCB(F)F,48.2